Computed activation energies (electronic energies, gas phase; relative to separate molecules; closed-shell steps only; machine-learned potential)

reaction, barrier (kcal/mol)
CN/C(C#CC(=N)N)=C\F>>CNC1=C=C=C(N)NC1F,53.9 ± 0.7
CN/C(C#CC(=N)N)=C\F>>C/[NH+]=C(\C#CC(=N)[NH-])CF,60.6 ± 0.7
CN/C(C#CC(=N)N)=C\F>>CNC1=C=C=C([NH-])[NH2+]C1F,71.1 ± 0.7
CN/C(C#CC(=N)N)=C\F>>CNC(=C\F)/C=C1N=C/1N,94.9 ± 0.7
N=N/C=N\O.SC1=CCSS1>>O[N-]/C=N/NC1CSSC1=[SH+],20.1 ± 2.2
C=NC(C)(O)S.[SiH3]C1=NN1>>CC(O)(S)NCN1N=C1[SiH3],18.0 ± 0.7
N/C=C1/CCOCS1>>N=CC1(S)CCOC1,57.0 ± 0.6
N/C=C1/CCOCS1>>C=O.[NH2+]=CC1([S-])CC1,69.6 ± 0.6
N/C=C1/CCOCS1>>N=CC1CCOCS1,76.8 ± 0.6
N/C=C1/CCOCS1>>C=C/C(=C/N)SCO,78.7 ± 0.6
N/C=C1/CCOCS1>>C=O.CC1S/C1=C\N,87.0 ± 0.6
N/C=C1/CCOCS1>>NC=C=CCOCS,89.0 ± 0.6
NC1CCON=N1>>N#N.N=CCCO,10.8 ± 0.5
NC1CCON=N1>>C=CN.C=O.N#N,13.1 ± 0.5
NC1CCON=N1>>C=C.N/C=N/N=O,50.6 ± 0.5
C/C(F)=C(/C)C1=NC1>>C=N[C]/C(C)=C(\C)F,52.5 ± 0.6
C/C(F)=C(/C)C1=NC1>>C=C(F)C(C)=C=NC,59.9 ± 0.6
C/C(F)=C(/C)C1=NC1>>C=C=C(C)C1=NC1.F,76.3 ± 0.6
C/C(F)=C(/C)C1=NC1>>C/C(=C1C=N/1)C(C)F,83.8 ± 0.6
C/C(F)=C(/C)C1=NC1>>C/C(=C1C=N\1)C(C)F,101.1 ± 0.6